Easiest reactions found, calculated (electronic energies, gas phase; reactants and products apart; closed-shell steps only; from a machine-learned potential)

Start: O/C=C\c1ccc(C(F)(F)F)cc1

| product | barrier (kcal/mol) | reaction energy (kcal/mol) | kind |
|---|---|---|---|
| O=C/C=C1/C=CC(C(F)(F)F)=CC1 | 37.2 ± 0.9 | 19.8 ± 0.9 | [1,5] hydrogen shift |
| O=C[C@H]1[C@@H]2C=CC(C(F)(F)F)=C[C@H]12 | 71.4 ± 2.2 | 26.2 ± 0.9 |  |
| O=C[C@H]1C2=CC=C(C(F)(F)F)C[C@H]21 | 80.1 ± 0.9 | 56.7 ± 0.9 |  |

---

Start: CP(C)/C=C\O

| product | barrier (kcal/mol) | reaction energy (kcal/mol) | kind |
|---|---|---|---|
| C.C/P=C/C=O | 56.9 ± 0.4 | 19.1 ± 0.4 | loss of methane |
| CP(C)CC=O | 61.7 ± 0.4 | -4.7 ± 0.4 | [1,3] hydrogen shift |
| CP(C)C=C=O.[H][H] | 92.0 ± 0.4 | 25.3 ± 0.4 | loss of hydrogen |
| C=P(C)=CCO | 94.7 ± 2.0 | 42.0 ± 0.4 | [1,4] hydrogen shift |

---

Start: C=CC/C=C/O

| product | barrier (kcal/mol) | reaction energy (kcal/mol) | kind |
|---|---|---|---|
| C[C@H]1C[C@H]1C=O | 55.2 ± 0.3 | -6.1 ± 0.2 |  |
| C[C@H]1C[C@@H]1C=O | 58.1 ± 0.3 | -7.2 ± 0.2 |  |
| C=CCCC=O | 62.2 ± 0.2 | -8.5 ± 0.2 | [1,3] hydrogen shift |
| OC1C=CCC1 | 65.0 ± 0.2 | -16.4 ± 0.2 |  |
| C=C[C@H]1C[C@@H]1O | 70.2 ± 2.0 | 9.3 ± 0.2 |  |
| C[C@H]1C[C@H]1[C]O | 73.5 ± 0.2 | 42.1 ± 0.2 |  |
| C#CO.C=CC | 80.5 ± 0.2 | 45.8 ± 0.2 | loss of propene |
| CC1C/C1=C\O | 82.5 ± 0.3 | 13.9 ± 0.2 |  |
| C#CCC=C.O | 83.7 ± 0.2 | 26.8 ± 0.2 | loss of water |
| C=C.C=CC=O | 95.7 ± 0.3 | 15.4 ± 0.2 | loss of ethylene |
| OC1=CCCC1 | 107.0 ± 0.2 | -20.1 ± 0.2 |  |

---

Start: CC(=O)O/C=C/O

| product | barrier (kcal/mol) | reaction energy (kcal/mol) | kind |
|---|---|---|---|
| CC(=O)OCC=O | 59.0 ± 0.3 | -10.1 ± 0.3 | [1,3] hydrogen shift |
| C=C=O.O=CCO | 69.2 ± 0.3 | 27.3 ± 0.3 | loss of ketene |
| C#CO.CC(=O)O | 69.5 ± 0.3 | 33.3 ± 0.3 | loss of acetic acid |
| C=C=O.O/C=C/O | 76.4 ± 0.3 | 39.1 ± 0.3 | loss of ketene |
| C=C(O)O/C=C/O | 76.9 ± 0.3 | 26.6 ± 0.3 | [1,3] hydrogen shift |

---

Start: C=C/C=C\O.C=CC=C

| product | barrier (kcal/mol) | reaction energy (kcal/mol) | kind |
|---|---|---|---|
| C=C[C@H]1CCC=C[C@H]1O | 26.7 ± 0.4 | -37.1 ± 0.4 | [4+2] cycloaddition |
| C=C[C@H]1CC=CC[C@H]1O | 27.5 ± 0.4 | -38.5 ± 0.4 | [4+2] cycloaddition |
| C=C[C@H](C=O)[C@@H](C)C=C | 28.6 ± 0.4 | -23.9 ± 0.4 | addition |
| C=C[C@H]1CC[C@@H]1/C=C\O | 32.9 ± 2.0 | -17.0 ± 0.4 | [2+2] cycloaddition |
| C=CCCC(C=C)C=O | 35.3 ± 0.4 | -25.0 ± 0.4 | addition |

---

Start: C=CC=C.CC/C=C/O

| product | barrier (kcal/mol) | reaction energy (kcal/mol) | kind |
|---|---|---|---|
| C=C[C@H](C)[C@H](C=O)CC | 27.6 ± 0.4 | -28.1 ± 0.4 | addition |
| C=CCCC(C=O)CC | 28.8 ± 0.4 | -28.7 ± 0.4 | addition |
| C=C[C@H](C)[C@H](O)/C=C/C | 37.9 ± 0.4 | -20.2 ± 0.4 | addition |
| C/C=C\CC(C)/C=C/O | 46.1 ± 2.0 | -21.1 ± 0.4 | addition |
| C=CCCO/C=C/CC | 55.7 ± 0.4 | -12.5 ± 0.4 | addition |